Calculated barriers (gas phase, no zero-point energy; relative to separate molecules; machine-learned potential)

From CN(C)/C=C\S(C)=O.P

| product | barrier (kJ/mol) |
|---|---|
| CN(C)C(P)CS(C)=O | 165 ± 3 |
| CS/C=C\N(C)C.O=[PH3] | 204 ± 3 |
| CN(C)C[CH-][S+](C)OP | 238 ± 3 |

* * *

From Cc1ccc(C=C=O)cc1.O=COO

| product | barrier (kJ/mol) |
|---|---|
| CC1=CC2OC(=O)C=C2C=C1.O=CO | 88 ± 2 |
| C[C@@]12C=CC(C=C=O)=C[C@@H]1O2.O=CO | 88 ± 2 |

* * *

From CC([OH2+])CCl

| product | barrier (kJ/mol) |
|---|---|
| CC1C[Cl+]1.O | 71 ± 1 |
| CC[CH+]Cl.O | 98 ± 2 |
| CC1C[OH+]1.Cl | 212 ± 1 |
| CC(=[OH+])CCl.[H][H] | 276 ± 2 |
| CC=[OH+].CCl | 283 ± 1 |